Calculated reactions (gas phase, no zero-point energy; relative to separate molecules; closed-shell steps only; from a machine-learned potential)

C=COC.N#Cc1ccc(/C=C\O)cc1
  CO[C@H]1C[C@H]2C=C(C#N)C=CC2=C[C@@H]1O   barrier 39.7 ± 1.1 kcal/mol  ([4+2] cycloaddition)


CN.N#CC/C=C/O
  CNC(O)CCC#N   barrier 43.5 ± 0.6 kcal/mol  (addition)
  CNC(CO)CC#N   barrier 53.2 ± 0.6 kcal/mol  (addition)


CC(=O)C/C=C\O.CN
  CNC(C)(O)C/C=C\O   barrier 23.8 ± 0.6 kcal/mol  (addition)
  CNC(O)CCC(C)=O   barrier 47.3 ± 0.6 kcal/mol  (addition)


C=CO.CN
  C=CNC.O   barrier 46.1 ± 0.3 kcal/mol
  CNC(C)O   barrier 47.7 ± 0.3 kcal/mol  (addition)
  CNCCO   barrier 56.4 ± 0.3 kcal/mol  (addition)
  C=COC.N   barrier 71.6 ± 0.4 kcal/mol


CN.O=C/C=C\O
  CNC(O)/C=C\O   barrier 3.7 ± 0.5 kcal/mol  (addition)
  COC(N)/C=C\O   barrier 58.4 ± 0.5 kcal/mol


CN.O/C=C\[SiH3]
  CN[SiH2]/C=C\O.[H][H]   barrier 40.3 ± 0.4 kcal/mol
  CNC(O)C[SiH3]   barrier 41.2 ± 0.4 kcal/mol  (addition)
  CNC([SiH3])CO   barrier 59.6 ± 0.4 kcal/mol  (addition)
  NCC(O)C[SiH3]   barrier 81.1 ± 0.4 kcal/mol  (addition)


CN.O=C(O)/C=C/O
  CNC(O)CC(=O)O   barrier 37.7 ± 0.6 kcal/mol  (addition)
  CNC(O)(O)/C=C/O   barrier 39.4 ± 0.6 kcal/mol  (addition)
  CNC(=O)/C=C/O.O   barrier 42.5 ± 0.6 kcal/mol


CN.O/C=C\S
  NCC(O)CS   barrier 86.5 ± 0.4 kcal/mol  (addition)


CN.O=C(O)C/C=C/O
  CN.O=CCCC(=O)O   barrier 34.1 ± 0.6 kcal/mol
  CNC(O)CCC(=O)O   barrier 54.5 ± 0.6 kcal/mol  (addition)


BC.O/C=C\Cc1ccccc1
  CBC(CO)Cc1ccccc1   barrier -1.4 ± 0.9 kcal/mol  (addition)
  CBC1C=CCC=C1C/C=C\O   barrier 39.7 ± 0.9 kcal/mol  (addition)
  CB[C@@H]1C=C[C@@H](C/C=C\O)C=C1   barrier 39.8 ± 0.9 kcal/mol  (addition)
  CBC1C=CCC(C/C=C\O)=C1   barrier 39.9 ± 0.9 kcal/mol  (addition)
  BCC1(C/C=C\O)C=CCC=C1   barrier 62.2 ± 0.8 kcal/mol  (addition)


BC.CC(=O)O/C=C/O
  C[BH-]1[O+]=C(C)OC1CO   barrier -3.5 ± 0.6 kcal/mol
  CBC(O)COC(C)=O   barrier -2.8 ± 0.6 kcal/mol  (addition)
  CC1=[O+][BH2-][C@H]([C@@H](C)O)O1   barrier 17.0 ± 0.6 kcal/mol


BC.COC(=O)/C=C\O
  CBC(CO)C(=O)OC   barrier 1.1 ± 0.6 kcal/mol  (addition)
  C[BH-]1C(O)CC(=O)[O+]1C   barrier 15.0 ± 0.6 kcal/mol
  B[C@H](O)[C@@H](C)C(=O)OC   barrier 37.4 ± 0.6 kcal/mol